Calculated reactions, lowest barriers found (gas phase, electronic energies; relative to separate molecules; products apart, ions in contact; machine-learned potential)

reactant: ClCC1=CC1.O=[O+][O-]
product: ClC[C@@]12C[C@@H]1OOO2
barrier: -0.4 ± 1.9 kcal/mol
reaction energy: -76.2 ± 2.1 kcal/mol


reactant: BrC1=CC1.c1c[nH]cn1
product: Br[C@@]12C[C@@H]1[C@@H]1N=C[C@H]2N1
barrier: 16.7 ± 0.6 kcal/mol
reaction energy: -24.0 ± 0.6 kcal/mol

reactant: BrC1=CC1.c1c[nH]cn1
product: BrC1=C[C@@H]1[C@@H]1CNC=N1
barrier: 37.0 ± 0.7 kcal/mol
reaction energy: -4.5 ± 0.6 kcal/mol

reactant: BrC1=CC1.c1c[nH]cn1
product: Br[C@@H]1C[C@H]1[C@H]1C=NC=N1
barrier: 39.8 ± 0.7 kcal/mol
reaction energy: -35.7 ± 0.6 kcal/mol

reactant: BrC1=CC1.c1c[nH]cn1
product: BrC1(C2C=NC=N2)CC1
barrier: 41.8 ± 0.7 kcal/mol
reaction energy: -36.7 ± 0.6 kcal/mol


reactant: CNO/C=C/C(C)=O
product: C=N.CC(=O)CC=O
barrier: 33.9 ± 0.7 kcal/mol
reaction energy: -21.1 ± 0.6 kcal/mol

reactant: CNO/C=C/C(C)=O
product: C=N.CC(=O)/C=C/O
barrier: 66.9 ± 0.6 kcal/mol
reaction energy: -18.4 ± 0.6 kcal/mol

reactant: CNO/C=C/C(C)=O
product: CNOC=C=C(C)O
barrier: 67.2 ± 0.6 kcal/mol
reaction energy: 28.7 ± 0.6 kcal/mol


reactant: NO.OCC1=CC1
product: NOC1(CO)CC1
barrier: 39.4 ± 0.5 kcal/mol
reaction energy: -44.7 ± 0.5 kcal/mol

reactant: NO.OCC1=CC1
product: OCC1(NO)CC1
barrier: 44.3 ± 0.5 kcal/mol
reaction energy: -49.3 ± 0.5 kcal/mol

reactant: NO.OCC1=CC1
product: NO[C@@H]1C[C@H]1CO
barrier: 45.3 ± 0.5 kcal/mol
reaction energy: -41.8 ± 0.5 kcal/mol


reactant: Br.Clc1ccc(C2=CC2)cc1
product: C=C(CBr)c1ccc(Cl)cc1
barrier: 17.2 ± 2.2 kcal/mol
reaction energy: -48.8 ± 0.8 kcal/mol

reactant: Br.Clc1ccc(C2=CC2)cc1
product: Clc1ccc(C2(Br)CC2)cc1
barrier: 17.3 ± 2.2 kcal/mol
reaction energy: -39.9 ± 0.8 kcal/mol

reactant: Br.Clc1ccc(C2=CC2)cc1
product: ClC1=CC(Br)C(C2=CC2)=CC1
barrier: 38.5 ± 0.8 kcal/mol
reaction energy: 10.9 ± 0.8 kcal/mol

reactant: Br.Clc1ccc(C2=CC2)cc1
product: ClC1=CC=C(C2=CC2)C(Br)C1
barrier: 42.9 ± 0.8 kcal/mol
reaction energy: 9.1 ± 0.8 kcal/mol

reactant: Br.Clc1ccc(C2=CC2)cc1
product: ClC1=CC=C(C2=CC2)CC1Br
barrier: 43.0 ± 0.8 kcal/mol
reaction energy: 9.5 ± 0.8 kcal/mol

reactant: Br.Clc1ccc(C2=CC2)cc1
product: ClC1=CCC(Br)(C2=CC2)C=C1
barrier: 43.5 ± 0.9 kcal/mol
reaction energy: 17.0 ± 0.8 kcal/mol

reactant: Br.Clc1ccc(C2=CC2)cc1
product: Cl[C@]1(Br)C=C[C@H](C2=CC2)C=C1
barrier: 43.6 ± 0.8 kcal/mol
reaction energy: 21.9 ± 0.8 kcal/mol

reactant: Br.Clc1ccc(C2=CC2)cc1
product: Cl[C@@H]1C=CC(C2=CC2)=C[C@H]1Br
barrier: 47.1 ± 0.9 kcal/mol
reaction energy: 11.7 ± 0.8 kcal/mol


reactant: C=CC=C.C=CCC1=CC1
product: C=CC[C@@]12CC=CC[C@@H]1C2
barrier: 13.0 ± 0.4 kcal/mol
reaction energy: -69.1 ± 0.4 kcal/mol


reactant: N/C=C(\F)PF.NC#CC1CC1
product: N=C=C(C1CC1)C(F)(CN)PF
barrier: 34.0 ± 0.8 kcal/mol
reaction energy: -26.9 ± 0.8 kcal/mol

reactant: N/C=C(\F)PF.NC#CC1CC1
product: N[C]C(N/C=C(\F)PF)C1CC1
barrier: 52.4 ± 0.9 kcal/mol
reaction energy: -1.2 ± 0.8 kcal/mol


reactant: C=C=C(SN)N(C)N(C)C
product: C#C/C(=N/C)SN.CNC
barrier: 53.1 ± 0.7 kcal/mol
reaction energy: -1.5 ± 0.7 kcal/mol

reactant: C=C=C(SN)N(C)N(C)C
product: C=C=C=[N+](C)N(C)C.N[S-]
barrier: 53.4 ± 2.1 kcal/mol
reaction energy: 51.3 ± 2.1 kcal/mol

reactant: C=C=C(SN)N(C)N(C)C
product: C=C(N)C(=S)N(C)N(C)C
barrier: 60.0 ± 2.1 kcal/mol
reaction energy: -38.1 ± 0.7 kcal/mol